Ring closure (ring of 4), calculated (electronic energies, gas phase; closed-shell steps only)

(barrier, reaction energy; kcal/mol)
BC(C(=S)CC)=C(F)F | BC1=C(CC)SC1(F)F | 18.6 ± 0.7 | -5.5 ± 0.6
C=C=C=C([SiH2]C)/C(P)=C/C | C=C=C1C([SiH2]C)=C(P)C1C | 33.4 ± 0.7 | -0.7 ± 0.7
C=N/C(=N/C(C)=O)OC | COC1=NCN1C(C)=O | 34.9 ± 0.7 | 1.0 ± 0.6
C=C(N)N(C)C(C)=S | C[N+]1=C(N)CC1(C)[S-] | 35.8 ± 0.6 | 19.4 ± 0.6
CNC(=S)N=O | CNC1=NOS1 | 37.8 ± 2.0 | 14.0 ± 0.4
C=C/C=C/OC=S | S=COC1C=CC1 | 42.9 ± 0.5 | 9.1 ± 0.5
C=C(Br)C(=O)N=C=C=S | S=C=C=NC1=C(Br)CO1 | 54.4 ± 2.1 | 25.4 ± 2.1
CC(=O)/C=C/C#N | CC1=CC(C#N)O1 | 54.5 ± 0.5 | 28.9 ± 0.5
C/C(Cl)=C(\S)C=O | CC1(Cl)OC=C1S | 54.9 ± 0.5 | 24.9 ± 0.5
NC1=CCC=NC1=C=O | NC1=C2N=CCC1C2=O | 63.4 ± 0.6 | 54.5 ± 0.7
C=C1C=CP(C)CC1 | CP1CCC2=CC1C2 | 71.6 ± 0.6 | 48.1 ± 0.6
C=C1C=C(N)CCC1 | NC12C=C(CCC1)C2 | 75.1 ± 0.6 | 58.8 ± 0.6